Calculated reactions (electronic energies, gas phase; reactants and products apart; machine-learned potential, ±0.8 kcal/mol)

reactant: CCC[C:1](OC(C)=O)=[O:2].[N+](#[CH:3])[O-:4]
product: CCC[C:1]1(OC(C)=O)[O:2][CH:3]=N[O:4]1
bonds: formed C1-O4, O2-C3
barrier: 17 kcal/mol
reaction energy: -33 kcal/mol

reactant: CCC[C:1](=O)[O:2]C(C)=[O:3].[N+](#[CH:4])[O-:5]
product: CCC[C:1](=O)[O:5]/N=[CH:4]\[O:3]C(C)=[O:2]
bonds: broken C1-O2; formed C1-O5, O3-C4
barrier: 28 kcal/mol
reaction energy: -32 kcal/mol

reactant: CCC[C:1](=O)[O:2]C(C)=[O:3].[N+](#[CH:4])[O-:5]
product: CC(=[O:2])[OH:3].CCC[C:1](=O)[O:5][N+]#[C-:4]
bonds: broken C1-O2, C4-H6; formed C1-O5, O3-H6
barrier: 31 kcal/mol
reaction energy: 6 kcal/mol

reactant: CC([O:3][C:2](=O)[CH2:1][CH2:5]C)=[O:4].[N+](#[CH:6])[O-:7]
product: CC(=[O:3])[O:4]/[CH:6]=N\[O:7][CH2:1][C:2](=O)[CH2:5]C
bonds: broken C1-C5, C2-O3; formed C1-O7, C2-C5, O4-C6
barrier: 81 kcal/mol
reaction energy: -15 kcal/mol